Isomers by computed energy, kJ/mol (gas phase, no zero-point energy; best shapes found; from a machine-learned potential, ±3 kJ/mol)

CCC1=CCC(S)=C(N)O1 < CC[C@@]12CCC(=S)[C@]1(N)O2 < CCC1=CCC([S-])C(=[NH2+])O1 < CC/C(O)=C/CC(S)=C=N
0, 32, 54, 120

---

COC(=O)OCS(C)(=O)=O < COC(=O)CS(=O)(=O)CO < COC1(O)CS(=O)(=O)CO1 < C=S(=O)(O)COC(=O)OC < COC(=O)OC=S(C)(=O)O < C=S1(=O)COC(O)(OC)O1
0, 15, 57, 191, 203, 245

---

CC1=NSCC1=O < C=C1NSCC1=O < C=C(N)C(=O)C=S < C=C1NSC=C1O < O=C=C1CCSN1
0, 73, 87, 96, 121

---

CCS(=O)OC(=O)OC < COC(=O)OCS(C)=O < COC(=O)CS(=O)CO < [CH2-][S+](O)COC(=O)OC < COC(=O)O[CH-][S+](C)O < [CH2-][S+]1COC(O)(OC)O1 < COC1(O)O[CH-][S+](C)O1
0, 39, 42, 151, 159, 174, 274

---

CC1=C(CCl)C[C@@H](C)[C@@H]1C < C=C1[C@@H](CCl)C[C@H](C)[C@H]1C < C=C(C)C(C)/C(C)=C/CCl < C/C(=C\CCl)[C@@]1(C)C[C@@H]1C
0, 15, 84, 114

---

C=C(NCN)C(=C)SC < CSC1=C(NCN)CC1 < C=C([N-]C[NH3+])C(=C)SC
0, 19, 197